Easiest reactions found, calculated (electronic energies, gas phase; reactants and products apart; closed-shell steps only)

reactant: CC(=S)OC(C)(Cl)Br
product: CC(=O)Cl.CC(=S)Br
barrier: 39 ± 1 kcal/mol
reaction energy: 0 ± 1 kcal/mol

reactant: CC(=S)OC(C)(Cl)Br
product: Br.C=C(Cl)OC(C)=S
barrier: 45 ± 1 kcal/mol
reaction energy: 18 ± 1 kcal/mol

reactant: CC(=S)OC(C)(Cl)Br
product: C=C(Cl)Br.CC(=O)S
barrier: 45 ± 1 kcal/mol
reaction energy: 11 ± 1 kcal/mol

reactant: CC(=S)OC(C)(Cl)Br
product: CC(=O)SC(C)(Cl)Br
barrier: 54 ± 2 kcal/mol
reaction energy: -12 ± 1 kcal/mol

reactant: CC(=S)OC(C)(Cl)Br
product: C=C(S)OC(C)(Cl)Br
barrier: 62 ± 1 kcal/mol
reaction energy: 13 ± 1 kcal/mol

---

reactant: COP(=O)(OC)OCCSC
product: C=CSC.COP(=O)(O)OC
barrier: 66 ± 1 kcal/mol
reaction energy: 11 ± 1 kcal/mol

reactant: COP(=O)(OC)OCCSC
product: COP1(O)(OCCSC)CO1
barrier: 69 ± 1 kcal/mol
reaction energy: 48 ± 1 kcal/mol

reactant: COP(=O)(OC)OCCSC
product: COP1(OC)(SC)OCCO1
barrier: 91 ± 2 kcal/mol
reaction energy: 30 ± 1 kcal/mol

---

reactant: C[C@H](F)C(=O)[C@H](F)CP
product: CC(F)C(=O)/C=C/P.F
barrier: 62 ± 1 kcal/mol
reaction energy: 9 ± 1 kcal/mol

reactant: C[C@H](F)C(=O)[C@H](F)CP
product: C=CC(=O)C(F)CP.F
barrier: 66 ± 1 kcal/mol
reaction energy: 12 ± 1 kcal/mol

reactant: C[C@H](F)C(=O)[C@H](F)CP
product: C[C@H](F)[C@@H]1OPC[C@H]1F
barrier: 70 ± 1 kcal/mol
reaction energy: -20 ± 1 kcal/mol

reactant: C[C@H](F)C(=O)[C@H](F)CP
product: C[C@H](F)[C@H]1OPC[C@H]1F
barrier: 70 ± 1 kcal/mol
reaction energy: -19 ± 1 kcal/mol

reactant: C[C@H](F)C(=O)[C@H](F)CP
product: C/C(F)=C(\O)C(F)CP
barrier: 73 ± 1 kcal/mol
reaction energy: 7 ± 1 kcal/mol

reactant: C[C@H](F)C(=O)[C@H](F)CP
product: C[C@H](F)[C@@]1(O)PC[C@H]1F
barrier: 76 ± 1 kcal/mol
reaction energy: 3 ± 1 kcal/mol

reactant: C[C@H](F)C(=O)[C@H](F)CP
product: C[C@H](F)PC[C@@H](F)C=O
barrier: 93 ± 1 kcal/mol
reaction energy: 4 ± 1 kcal/mol

---

reactant: C#CCC(C)(O)C#C
product: C#CC(C)=O.C=C=C
barrier: 46 ± 1 kcal/mol
reaction energy: 13 ± 1 kcal/mol

reactant: C#CCC(C)(O)C#C
product: C#CCC1(C)OC1=C
barrier: 79 ± 1 kcal/mol
reaction energy: 2 ± 1 kcal/mol

reactant: C#CCC(C)(O)C#C
product: C#C.C#CCC(C)=O
barrier: 83 ± 1 kcal/mol
reaction energy: 14 ± 1 kcal/mol

reactant: C#CCC(C)(O)C#C
product: C.C#CCC(=O)C#C
barrier: 92 ± 1 kcal/mol
reaction energy: 13 ± 1 kcal/mol

---

reactant: CC(C)CCOS(C)(=O)=O
product: C=CC(C)C.CS(=O)(=O)O
barrier: 45 ± 1 kcal/mol
reaction energy: 17 ± 1 kcal/mol

reactant: CC(C)CCOS(C)(=O)=O
product: C=S(=O)(O)OCCC(C)C
barrier: 69 ± 1 kcal/mol
reaction energy: 49 ± 1 kcal/mol

reactant: CC(C)CCOS(C)(=O)=O
product: CC(C)CC1OS1(C)(=O)O
barrier: 82 ± 1 kcal/mol
reaction energy: 58 ± 1 kcal/mol

reactant: CC(C)CCOS(C)(=O)=O
product: CC(C)CC=O.C[SH](=O)=O
barrier: 97 ± 1 kcal/mol
reaction energy: 27 ± 1 kcal/mol

---

reactant: C=C(O)C(=C)O.OCC1(Cl)CO1
product: C/C(O)=C(/O)C[C@H]1O[C@]1(Cl)CO
barrier: 55 ± 1 kcal/mol
reaction energy: -27 ± 1 kcal/mol

---

reactant: CC1=C=NNC1(O)CCl
product: CC#C[N-]/[NH+]=C(\O)CCl
barrier: 27 ± 2 kcal/mol
reaction energy: -15 ± 2 kcal/mol

reactant: CC1=C=NNC1(O)CCl
product: CC#CNNC(=O)CCl
barrier: 44 ± 2 kcal/mol
reaction energy: -38 ± 2 kcal/mol

---

reactant: CCS[C@]1(C)C[C@]1(C)N
product: CCSC(C)CC(C)=N
barrier: 82 ± 1 kcal/mol
reaction energy: -12 ± 1 kcal/mol

reactant: CCS[C@]1(C)C[C@]1(C)N
product: C.CCSC1(C)CC1=N
barrier: 98 ± 2 kcal/mol
reaction energy: 28 ± 1 kcal/mol

---

reactant: C=C(C)ONC(O)Br
product: Br.C=C(C)ONC=O
barrier: 13 ± 1 kcal/mol
reaction energy: 3 ± 1 kcal/mol

reactant: C=C(C)ONC(O)Br
product: Br.C=C(C)O/N=C\O
barrier: 19 ± 1 kcal/mol
reaction energy: 2 ± 1 kcal/mol

reactant: C=C(C)ONC(O)Br
product: CC(C)=O.N=C(O)Br
barrier: 29 ± 1 kcal/mol
reaction energy: -42 ± 1 kcal/mol

reactant: C=C(C)ONC(O)Br
product: Br.CC1(C)OC=NO1
barrier: 32 ± 1 kcal/mol
reaction energy: -11 ± 1 kcal/mol

reactant: C=C(C)ONC(O)Br
product: CC(=O)CBr.N=CO
barrier: 35 ± 2 kcal/mol
reaction energy: -39 ± 1 kcal/mol

reactant: C=C(C)ONC(O)Br
product: CC1(C)ONC(Br)O1
barrier: 42 ± 1 kcal/mol
reaction energy: -15 ± 1 kcal/mol

---

reactant: C[BH-](Br)/C(N)=[O+]\C#N
product: C#N.CB(Br)C(N)=O
barrier: 23 ± 1 kcal/mol
reaction energy: -23 ± 1 kcal/mol

reactant: C[BH-](Br)/C(N)=[O+]\C#N
product: C[B-](Br)=C=[NH2+].N=C=O
barrier: 56 ± 1 kcal/mol
reaction energy: 3 ± 1 kcal/mol

---

reactant: C#C[C@](C)(CC)[C@H](N)O
product: C#CC(C)(C=O)CC.N
barrier: 44 ± 1 kcal/mol
reaction energy: 11 ± 1 kcal/mol

reactant: C#C[C@](C)(CC)[C@H](N)O
product: C#CC(C)(C=N)CC.O
barrier: 59 ± 1 kcal/mol
reaction energy: 14 ± 1 kcal/mol

---

reactant: NNC(O)NP.S=C=C1PCS1
product: NN[C@H](NP)O[C@@]1(C=S)PCS1
barrier: 52 ± 1 kcal/mol
reaction energy: -10 ± 1 kcal/mol